Calculated reaction path (electronic energies, gas phase; ±1.5 kJ/mol)

COC(O)C#CCCO → CO.O=CC#CCCO (loss of methanol)

19
reactant, positions in Å
C -0.15 -1.39 3.13
O -0.11 -0.65 1.92
C 0.67 -1.27 0.94
O 2.04 -1.28 1.27
C 0.42 -0.56 -0.32
C 0.23 0.01 -1.37
C -0.09 0.77 -2.57
C -0.67 2.13 -2.20
O -1.84 2.02 -1.42
H -0.60 -2.37 2.96
H 0.85 -1.52 3.55
H -0.76 -0.83 3.82
H 0.40 -2.32 0.86
H 2.36 -0.37 1.21
H -0.83 0.22 -3.16
H 0.80 0.90 -3.18
H -0.95 2.66 -3.11
H 0.10 2.72 -1.68
H -1.61 1.53 -0.63

19
transition state, 196 kJ/mol above the reactant
C -0.21 -1.22 3.06
O 0.38 -0.33 2.10
C 1.22 -1.09 0.87
O 2.38 -0.70 1.33
C 0.71 -0.54 -0.37
C 0.31 -0.11 -1.43
C -0.20 0.51 -2.65
C -0.79 1.89 -2.34
O -1.85 1.81 -1.41
H -1.12 -1.62 2.64
H 0.48 -2.02 3.31
H -0.44 -0.63 3.95
H 0.93 -2.14 1.02
H 1.53 -0.20 2.21
H -0.97 -0.12 -3.08
H 0.61 0.61 -3.38
H -1.20 2.32 -3.24
H 0.01 2.54 -1.97
H -1.50 1.44 -0.59

19
product, 4 kJ/mol relative to the reactant
C -0.82 0.40 2.81
O -0.11 0.53 1.59
C 2.27 -1.67 0.36
O 2.10 -1.33 1.51
C 1.48 -1.15 -0.72
C 0.76 -0.66 -1.56
C -0.16 -0.00 -2.48
C -0.89 1.15 -1.78
O -1.68 0.71 -0.71
H -1.71 1.02 2.73
H -1.13 -0.63 2.99
H -0.22 0.75 3.65
H 3.05 -2.40 0.10
H 0.65 -0.06 1.61
H -0.90 -0.73 -2.82
H 0.38 0.36 -3.35
H -1.55 1.62 -2.51
H -0.16 1.90 -1.46
H -1.11 0.59 0.07

Changing bonds at start, saddle and product (Å; atoms numbered as listed): O2-C3 1.40, 1.67, 3.47; O4-H14 0.96, 1.32, 1.93; O2-H14 2.58, 1.16, 0.97